Computed activation energies (electronic energies, gas phase; relative to separate molecules; closed-shell steps only)

**COC1=C(C)[C@H]2C[C@@H]12**

| product | barrier (kJ/mol) |
|---|---|
| COC1=CCC=C1C | 128 ± 9 |
| CC1(C)C(=O)[C@@H]2C[C@@H]21 | 223 ± 8 |
| C=C1C=C(OC)C1C | 252 ± 8 |
| C=C1C=C(C)C1OC | 262 ± 1 |

---

**N#COCO.NC1CCN1S**

| product | barrier (kJ/mol) |
|---|---|
| N=C(NC1CCN1S)OCO | 194 ± 3 |

---

**C=C(Cl)N1C=C1.N=C1CC(F)N1**

| product | barrier (kJ/mol) |
|---|---|
| C=C(Cl)N/C=C\NC1=NC(F)C1 | 41 ± 9 |
| C=C(Cl)[NH+]1[CH-]C1NC1=NC(F)C1 | 72 ± 4 |
| C=C(Cl)[NH+]1[CH-]C1N1C(=N)CC1F | 96 ± 4 |
| F[C@H]1CC(NC[C@@H](Cl)N2C=C2)=N1 | 194 ± 4 |

---

**N=CCCCSN**

| product | barrier (kJ/mol) |
|---|---|
| N/C=C/CCSN | 380 ± 2 |
| CCCSNC=N | 382 ± 2 |
| C#N.CCCSN | 431 ± 2 |

---

**CS(=O)(=O)C/[O+]=C(\O)CC(=O)O**

| product | barrier (kJ/mol) |
|---|---|
| CS(=O)(O)=C/[O+]=C(\O)CC(=O)O | 233 ± 4 |
| C=S(=O)(O)C/[O+]=C(\O)CC(=O)O | 287 ± 4 |
| CS1(=O)=COC(O)(CC(O)=[OH+])O1 | 289 ± 4 |

---

**CC1(Br)C=C1N.NSN=S**

| product | barrier (kJ/mol) |
|---|---|
| CC1(Br)C2/S(=N/SN)C21N | 33 ± 3 |

---

**CC(=S)P(F)F.O=C=C[SiH3]**

| product | barrier (kJ/mol) |
|---|---|
| CC(S[SiH2]C=C=O)P(F)F | 89 ± 3 |
| C=C(S/C(O)=C/[SiH3])P(F)F | 116 ± 3 |
| C=C(SC(=O)C[SiH3])P(F)F | 122 ± 3 |
| C=C(S/C(O)=C\[SiH3])P(F)F | 143 ± 3 |
| CC(S)(OC#C[SiH3])P(F)F | 151 ± 3 |
| CC(SOC#C[SiH3])P(F)F | 175 ± 3 |
| CC(=S)P(F)O/C(F)=C/[SiH3] | 191 ± 3 |

---

**C=C([SiH3])C(C)(F)SC#N**

| product | barrier (kJ/mol) |
|---|---|
| C/C(F)=C(/[SiH3])CN=C=S | 93 ± 3 |
| C=C(F)C(=C)[SiH3].N=C=S | 172 ± 3 |
| C[C@]1(F)C[C@]1([SiH3])N=C=S | 241 ± 3 |
| C=C([SiH3])C(=C)SC#N.F | 256 ± 3 |
| C=C1[SiH2]N=CSC1(C)F | 267 ± 3 |

---

**C[SiH2]C(C)(C)CC(C)F**

| product | barrier (kJ/mol) |
|---|---|
| C/C=C/C(C)(C)[SiH2]C.F | 250 ± 3 |
| C=CCC(C)(C)[SiH2]C.F | 254 ± 3 |
| CCCC(C)(C)[SiH](C)F | 277 ± 3 |
| C=[SiH2].CC(C)CC(C)F | 400 ± 3 |

---

**C#C/C(=N\N)C(Cl)ONC**

| product | barrier (kJ/mol) |
|---|---|
| C#C/C(=C/ONC)N=N.Cl | 175 ± 3 |
| C=C=C(N=N)C(Cl)ONC | 175 ± 3 |
| C#C/C(=N\N)C(O)Cl.C=N | 238 ± 3 |

---

**C=C(C)N=C=C1C=CCS1**

| product | barrier (kJ/mol) |
|---|---|
| CC1=N/C(=C2/C=CCS2)C1 | 143 ± 3 |
| CC1=NC2=C3SC[C@H](C1)[C@H]23 | 250 ± 3 |
| C[C@]12C[C@H]3C=C(SC3)C1=N2 | 280 ± 3 |
| C=C(C)/N=C/c1cccs1 | 295 ± 3 |
| C=C(C)N=C=C=C/C=C\S | 316 ± 3 |
| C=C(C)N=C=C=CCC=S | 332 ± 3 |

---

**C=C=CC#CS.C=CSC(=C)S**

| product | barrier (kJ/mol) |
|---|---|
| C=C=CC(=C=S)CCSC(=C)S | 89 ± 4 |
| C=CSC(=S)C/C(C)=C/C#CS | 94 ± 4 |
| C=C=CC(=C=S)CC(S)SC=C | 95 ± 4 |
| C=C=CC#CSC(C)(S)SC=C | 96 ± 9 |